Calculated reactions, lowest barriers found (electronic energies, gas phase; relative to separate molecules; products apart, ions in contact; closed-shell steps only; machine-learned potential)

Reactant: N.O=C/C=C/C=O
Product: NC(C=O)/C=C\O
Barrier: 19.3 ± 0.5 kcal/mol
Reaction energy: -9.5 ± 0.5 kcal/mol

Reactant: N.O=C/C=C/C=O
Product: NC(O)/C=C/C=O
Barrier: 32.1 ± 0.5 kcal/mol
Reaction energy: -9.1 ± 0.5 kcal/mol

Reactant: N.O=C/C=C/C=O
Product: NC(C=O)CC=O
Barrier: 40.4 ± 0.5 kcal/mol
Reaction energy: -11.8 ± 0.5 kcal/mol


Reactant: COCO[P+](O)(O)OC
Product: COCOP(=O)([OH2+])OC
Barrier: 51.8 ± 0.6 kcal/mol
Reaction energy: 33.5 ± 0.6 kcal/mol

Reactant: COCO[P+](O)(O)OC
Product: C=O.CO[P+](O)(O)OC
Barrier: 64.4 ± 0.7 kcal/mol
Reaction energy: 12.1 ± 0.7 kcal/mol

Reactant: COCO[P+](O)(O)OC
Product: C=O.C[O+](C)P(=O)(O)O
Barrier: 74.4 ± 0.7 kcal/mol
Reaction energy: 33.3 ± 0.6 kcal/mol


Reactant: CCCC(=O)OCN
Product: C=N.CCCC(=O)O
Barrier: 29.5 ± 0.6 kcal/mol
Reaction energy: 19.2 ± 0.6 kcal/mol

Reactant: CCCC(=O)OCN
Product: CC/C=C(/O)OCN
Barrier: 73.7 ± 0.6 kcal/mol
Reaction energy: 29.8 ± 0.6 kcal/mol

Reactant: CCCC(=O)OCN
Product: CCC=C=O.NCO
Barrier: 78.7 ± 0.6 kcal/mol
Reaction energy: 42.8 ± 0.6 kcal/mol

Reactant: CCCC(=O)OCN
Product: CC/C=C(\O)OCN
Barrier: 81.9 ± 0.6 kcal/mol
Reaction energy: 27.1 ± 0.6 kcal/mol


Reactant: O=C/C=C\c1ccncc1.c1ccoc1
Product: C1=C[C@H]2O[C@@H]1O[C@H]2/C=C\c1ccncc1
Barrier: 26.3 ± 1.1 kcal/mol
Reaction energy: 4.2 ± 1.1 kcal/mol

Reactant: O=C/C=C\c1ccncc1.c1ccoc1
Product: C(=COC1CC=CO1)=Cc1ccncc1
Barrier: 57.2 ± 1.1 kcal/mol
Reaction energy: 15.4 ± 1.1 kcal/mol

Reactant: O=C/C=C\c1ccncc1.c1ccoc1
Product: O=C/C(=C\c1ccncc1)C1C=CCO1
Barrier: 60.0 ± 1.1 kcal/mol
Reaction energy: -6.7 ± 1.1 kcal/mol


Reactant: C=CC=C.NCCC(=O)O
Product: C=CC(C)OC(=O)CCN
Barrier: 37.6 ± 0.7 kcal/mol
Reaction energy: -13.5 ± 0.7 kcal/mol

Reactant: C=CC=C.NCCC(=O)O
Product: C=CCCO/C(O)=C\CN
Barrier: 52.9 ± 0.7 kcal/mol
Reaction energy: 18.4 ± 0.7 kcal/mol

Reactant: C=CC=C.NCCC(=O)O
Product: C=C[C@H](C)[C@H](CN)C(=O)O
Barrier: 53.3 ± 2.1 kcal/mol
Reaction energy: -17.9 ± 0.7 kcal/mol

Reactant: C=CC=C.NCCC(=O)O
Product: C=C=CCOC(O)CCN
Barrier: 72.9 ± 0.7 kcal/mol
Reaction energy: 28.8 ± 0.7 kcal/mol

Reactant: C=CC=C.NCCC(=O)O
Product: C=CCCC(CN)C(=O)O
Barrier: 82.1 ± 0.8 kcal/mol
Reaction energy: -18.6 ± 0.7 kcal/mol


Reactant: CS.NC/C=C/C=O
Product: CSC(/C=C\O)CN
Barrier: 17.9 ± 0.6 kcal/mol
Reaction energy: -16.0 ± 0.6 kcal/mol

Reactant: CS.NC/C=C/C=O
Product: CSC(CN)CC=O
Barrier: 39.8 ± 0.6 kcal/mol
Reaction energy: -20.1 ± 0.6 kcal/mol

Reactant: CS.NC/C=C/C=O
Product: CSO/C=C\CCN
Barrier: 44.9 ± 2.1 kcal/mol
Reaction energy: 5.7 ± 0.6 kcal/mol

Reactant: CS.NC/C=C/C=O
Product: NCC(/C=C\O)CS
Barrier: 48.3 ± 0.6 kcal/mol
Reaction energy: -16.5 ± 0.6 kcal/mol


Reactant: Nc1ccc(/C=C/C=O)cc1.O=[O+][O-]
Product: Nc1ccc([C@H]2OOO[C@@H]2C=O)cc1
Barrier: 4.6 ± 1.0 kcal/mol
Reaction energy: -47.6 ± 1.0 kcal/mol

Reactant: Nc1ccc(/C=C/C=O)cc1.O=[O+][O-]
Product: NC1=CC=C(/C=C/C=O)[C@H]2OOO[C@@H]12
Barrier: 14.1 ± 1.0 kcal/mol
Reaction energy: -24.1 ± 1.0 kcal/mol

Reactant: Nc1ccc(/C=C/C=O)cc1.O=[O+][O-]
Product: NC1=C[C@H]2OOO[C@@]2(/C=C/C=O)C=C1
Barrier: 14.6 ± 1.0 kcal/mol
Reaction energy: -20.3 ± 1.0 kcal/mol


Reactant: C=CC(=C)OC.NCCCO
Product: C=C(CCOCCCN)OC
Barrier: 57.7 ± 0.8 kcal/mol
Reaction energy: -12.2 ± 0.8 kcal/mol

Reactant: C=CC(=C)OC.NCCCO
Product: C=CC(CNCCCO)OC
Barrier: 59.9 ± 0.8 kcal/mol
Reaction energy: -7.7 ± 0.8 kcal/mol


Reactant: C=CC=O
Product: C1=COC1
Barrier: 55.6 ± 0.2 kcal/mol
Reaction energy: 28.1 ± 0.2 kcal/mol

Reactant: C=CC=O
Product: C=C=CO
Barrier: 74.6 ± 0.2 kcal/mol
Reaction energy: 24.7 ± 0.2 kcal/mol

Reactant: C=CC=O
Product: CC=C=O
Barrier: 75.4 ± 0.2 kcal/mol
Reaction energy: 0.6 ± 0.2 kcal/mol

Reactant: C=CC=O
Product: C1[C@H]2O[C@@H]12
Barrier: 77.6 ± 0.2 kcal/mol
Reaction energy: 57.5 ± 0.2 kcal/mol

Reactant: C=CC=O
Product: OC1C=C1
Barrier: 78.6 ± 0.2 kcal/mol
Reaction energy: 41.5 ± 0.2 kcal/mol

Reactant: C=CC=O
Product: C=C.[C-]#[O+]
Barrier: 85.2 ± 2.0 kcal/mol
Reaction energy: 3.7 ± 0.2 kcal/mol

Reactant: C=CC=O
Product: C=C1CO1
Barrier: 93.4 ± 2.0 kcal/mol
Reaction energy: 30.9 ± 0.2 kcal/mol

Reactant: C=CC=O
Product: C=C=C=O.[H][H]
Barrier: 98.2 ± 0.2 kcal/mol
Reaction energy: 53.3 ± 0.2 kcal/mol


Reactant: Br.O=C/C=C\Cc1ccccc1
Product: O=CCC(Br)Cc1ccccc1
Barrier: 32.2 ± 0.8 kcal/mol
Reaction energy: -20.2 ± 0.9 kcal/mol

Reactant: Br.O=C/C=C\Cc1ccccc1
Product: O=CC(Br)CCc1ccccc1
Barrier: 41.0 ± 0.8 kcal/mol
Reaction energy: -20.3 ± 0.9 kcal/mol


Reactant: C=COC.O=C/C=C\Oc1ccccc1
Product: COCCC(C=C=O)Oc1ccccc1
Barrier: 42.5 ± 2.1 kcal/mol
Reaction energy: -18.2 ± 0.6 kcal/mol


Reactant: BN1C=C(OC(C)(C)C)S1
Product: CC(C)(C)OC1=[S+][BH2-]N=C1
Barrier: 28.5 ± 2.1 kcal/mol
Reaction energy: -26.7 ± 0.7 kcal/mol

Reactant: BN1C=C(OC(C)(C)C)S1
Product: BN1CC(=O)S1.C=C(C)C
Barrier: 34.9 ± 0.7 kcal/mol
Reaction energy: -2.0 ± 0.7 kcal/mol